Calculated start, saddle point and product (gas phase, no zero-point energy; ±1.3 kcal/mol)

CC1=NOCC=N1 → C=C/N=C(/C)N=O (ring opening)

13
reactant, positions in Å
C 0.48 1.49 1.50
C 0.38 0.42 0.46
N 1.07 0.55 -0.62
O 0.88 -0.48 -1.56
C -0.45 -0.95 -1.56
C -0.75 -1.43 -0.18
N -0.35 -0.73 0.81
H -0.50 1.91 1.69
H 1.15 2.27 1.16
H 0.85 1.06 2.43
H -0.49 -1.74 -2.31
H -1.13 -0.13 -1.85
H -1.24 -2.38 0.01

13
transition state, 38 kcal/mol above the reactant
C 0.44 1.54 1.50
C 0.29 0.48 0.46
N 1.29 0.42 -0.49
O 1.17 -0.08 -1.60
C -0.85 -1.17 -1.56
C -0.68 -1.51 -0.25
N -0.41 -0.61 0.73
H -0.51 2.03 1.64
H 1.18 2.27 1.18
H 0.74 1.10 2.45
H -0.99 -1.94 -2.31
H -1.05 -0.15 -1.85
H -0.75 -2.54 0.07

13
product, 28 kcal/mol relative to the reactant
C 0.34 1.65 1.24
C 0.26 0.38 0.47
N 1.37 0.05 -0.43
O 2.07 1.01 -0.68
C -0.90 -1.55 -1.53
C -0.80 -1.58 -0.20
N -0.69 -0.46 0.62
H -0.52 1.72 1.90
H 0.36 2.50 0.56
H 1.26 1.69 1.82
H -1.08 -2.45 -2.09
H -0.83 -0.62 -2.07
H -0.95 -2.50 0.35

Bond lengths, start to saddle to product (Å; atoms in order): O4-C5 1.42, 2.30, 4.01